Isomers, calculated energies in kcal/mol (electronic energies, gas phase; best shapes found)

CC(=C=O)C(C)O < C[C@@H](O)[C@@H]1CC1=O < CC(O)C1=C(O)C1
0.0, 19.6 ± 0.3, 41.4 ± 0.3

CO[C@@H]1[C@H](N)[C@@H](O)CN1C < CN(C)C[C@H](O)[C@@H](N)C=O < CO[C@H]([C@H](N)C=O)N(C)C
0.0, 0.9 ± 0.7, 11.1 ± 0.7